Isomers, calculated energies in kcal/mol (gas phase, electronic energies; best shapes found; ±0.5 kcal/mol)

isomer,energy
C[SiH2]C(C)P(C)Cl,0.0
C[SiH2]C(C)CPCl,11.4
C[SiH2]C(C)PCCl,24.6
C=[PH](Cl)C(C)[SiH2]C,30.9

---

isomer,energy
C[C@@H]1C=C(O)C[C@@]1(C)N,0.0
CC(C=C=O)C(C)(C)N,10.6
CC(C#CO)C(C)(C)N,40.0